Dissociation: 6 computed examples (gas phase, no zero-point energy; products in contact; closed-shell steps only)

(barrier, reaction energy; kJ/mol)
C=C(O)N(C)NON>>C=C(O)[N+](C)=N.N[O-]  91 ± 9  69 ± 9
CCC(N)(Br)NO>>CC/C(N)=[NH+]/O.[Br-]  24 ± 2  -39 ± 2
C=C(C=N)C(C)(N)Br>>C=C(C=N)C(C)=[NH2+].[Br-]  106 ± 2  55 ± 2
CC(SCSCF)C1(C)CC1>>C=[S+]CF.CC([S-])C1(C)CC1  291 ± 9  284 ± 9
O=C=NC1(NO)NO1>>N#C[O-].O/[NH+]=C1/NO1  171 ± 3  159 ± 3
CCSN(N)SCN>>CCSN=[NH2+].NC[S-]  165 ± 9  148 ± 9